Lowest calculated barriers found (gas phase, no zero-point energy; closed-shell steps only; machine-learned potential, ±2 kJ/mol)

From CC1=NCNSCC1
* C=C/C(C)=N\C[NH2+][S-], Ea = 200 kJ/mol; ΔE = +112 kJ/mol
* C=C1CCSNCN1, Ea = 281 kJ/mol; ΔE = +13 kJ/mol
* C=NC(=C)CCSN, Ea = 326 kJ/mol; ΔE = +69 kJ/mol
* C=NSCCC(C)=N, Ea = 392 kJ/mol; ΔE = +39 kJ/mol

* * *

From [SiH3]c1ccon1
* O=CC=C=N[SiH3], Ea = 149 kJ/mol; ΔE = -76 kJ/mol
* [SiH2]=C1C=CON1, Ea = 268 kJ/mol; ΔE = +187 kJ/mol

* * *

From FCc1ccon1
* O=CC=C=NCF, Ea = 266 kJ/mol; ΔE = +4 kJ/mol
* O=C/C=C1\NC1F, Ea = 302 kJ/mol; ΔE = +72 kJ/mol
* FCC1=C=CON1, Ea = 461 kJ/mol; ΔE = +244 kJ/mol